Easiest reactions found, calculated (gas phase, no zero-point energy; reactants and products apart; machine-learned potential, ±0.5 kcal/mol)

reaction, barrier, reaction energy (kcal/mol)
COC(O)OF.O=C1[C@@H]2CS[C@H]12 >> COC(OF)OC(=O)C1CSC1  41  -57
CC=C=C1CCC(O)O1 >> C/C=C\C(=O)CCC=O  41  -20
CC=C=C1CCC(O)O1 >> C/C=C/C(=O)CCC=O  41  -22
CC=C=C1CCC(O)O1 >> CC=C=C(O)CCC=O  46  6
CC=C=C1CCC(O)O1 >> CC=C=C1CC=CO1.O  70  20
CC=C=C1CCC(O)O1 >> CC=C=C(O)C/C=C/O  75  15
CC=C=C1CCC(O)O1 >> CC=C=C(CC)OC=O  87  -1
CC1=CC2COC2=C1F >> CC1=C(F)C(=O)[C@H]2C[C@@H]12  31  -40
CC1=CC2COC2=C1F >> CC1=C(F)C2OCC2=C1  40  0